Substituent effects on [R]C1=CCC1 with hydrogen chloride, calculated (gas phase, no zero-point energy; relative to separate molecules; closed-shell steps only; lowest routes found; machine-learned potential, ±0.4 kcal/mol)

R = tert-butyl: CC(C)(C)C1=CCC1.Cl → CC/C(=C\Cl)C(C)(C)C

| R | barrier (kcal/mol) | reaction energy (kcal/mol) |
|---|---|---|
| tert-butyl | 67.5 | -23.4 |
| trifluoromethyl | 72.7 | -25.7 |
| fluoro | 74.2 | -24.0 |
| H | 68.5 | -27.5 |
| silyl | 65.8 | -26.8 |